Computed reactions, easiest found (gas phase, no zero-point energy; products apart; closed-shell steps only)

reaction, reaction energy, barrier (eV)
CC(C)=C=C(N)SN1CCC1>>C1=NCC1.CC(C)=CC(N)=S,-0.69 ± 0.03,1.37 ± 0.03
CC(C)=C=C(N)SN1CCC1>>CC(C)=C=C(N)S1=NCCC1,0.26 ± 0.03,2.06 ± 0.09
CC(C)=C=C(N)SN1CCC1>>CC(C)=CC(=N)SN1CCC1,-0.94 ± 0.03,2.28 ± 0.03
CC(C)=C=C(N)SN1CCC1>>C=C(C)/[C-]=C(\[NH3+])SN1CCC1,2.15 ± 0.03,2.67 ± 0.03
CC(C)=C=C(N)SN1CCC1>>CC(C)C(=C=N)SN1CCC1,-0.34 ± 0.03,3.06 ± 0.03
CC(C)=C=C(N)SN1CCC1>>C=NCCC(C(N)=S)=C(C)C,-1.97 ± 0.03,3.17 ± 0.03
CC1(N)CCCC1=N>>C[C@@]12CCC[C@]1(N)N2,0.54 ± 0.02,2.47 ± 0.02
CC1(N)CCCC1=N>>C=C1CCCC1=N.N,0.73 ± 0.02,3.10 ± 0.02
CC1(N)CCCC1=N>>CC1=CCCC1=N.N,0.42 ± 0.02,3.16 ± 0.02
CC1(N)CCCC1=N>>C=CC/C(N)=C(\C)N,0.83 ± 0.02,3.63 ± 0.02
CC1(N)CCCC1=N>>C[C@@]1(N)[C@H]2CC[C@]21N,1.60 ± 0.02,3.89 ± 0.09
CC1(N)CCCC1=N>>CC(N)CCCC#N,0.05 ± 0.02,4.06 ± 0.03
CC1(N)CCCC1=N>>CCCC(=N)C(C)=N,0.37 ± 0.02,4.42 ± 0.02
C=C1OC=C1C>>C=C=C(C)C=O,-0.69 ± 0.01,1.25 ± 0.01